Computed activation energies (gas phase, electronic energies; relative to separate molecules; closed-shell steps only; from a machine-learned potential)

Reactant: CC/N=C(/F)C(=S)NSC
Product: CC/N=C(F)\C(S)=N/SC
Barrier: 36.7 ± 0.7 kcal/mol

Reactant: CC/N=C(/F)C(=S)NSC
Product: CC/N=C(/F)C(=N)SSC
Barrier: 43.9 ± 0.7 kcal/mol

Reactant: CC/N=C(/F)C(=S)NSC
Product: C=S.CC/N=C(/F)C(=N)S
Barrier: 45.0 ± 0.7 kcal/mol

Reactant: CC/N=C(/F)C(=S)NSC
Product: C=N/C(F)=C(/NSC)SC
Barrier: 73.3 ± 0.7 kcal/mol

Reactant: CC/N=C(/F)C(=S)NSC
Product: C=S.CC/N=C(/F)C(N)=S
Barrier: 74.3 ± 0.7 kcal/mol

Reactant: COC(C)CCCO
Product: C=CCCCO.CO
Barrier: 70.4 ± 0.3 kcal/mol

Reactant: COC(C)CCCO
Product: C=CCC(C)OC.O
Barrier: 74.5 ± 0.3 kcal/mol

Reactant: COC(C)CCCO
Product: C=O.CCCCCO
Barrier: 91.3 ± 2.0 kcal/mol

Reactant: COC(C)CCCO
Product: C=O.CCC(C)OC
Barrier: 94.4 ± 0.3 kcal/mol

Reactant: CC(=C=C=O)CN
Product: C[C@H]1C(=C=O)[C@H]1N
Barrier: 46.9 ± 0.5 kcal/mol

Reactant: CC(=C=C=O)CN
Product: CC1(C=C=O)CN1
Barrier: 51.0 ± 2.1 kcal/mol

Reactant: CC(=C=C=O)CN
Product: C=N.CC#CC=O
Barrier: 54.9 ± 0.5 kcal/mol

Reactant: CC(=C=C=O)CN
Product: CC1=C=C(O)NC1
Barrier: 62.5 ± 0.5 kcal/mol

Reactant: CC(=C=C=O)CN
Product: CC1=CC(=O)NC1
Barrier: 70.1 ± 0.5 kcal/mol

Reactant: CCC(=O)C#CC#CCl
Product: C/C=C(/O)C#CC#CCl
Barrier: 68.9 ± 0.6 kcal/mol

Reactant: CCC(=O)C#CC#CCl
Product: CC1C(=O)C1=C=C=CCl
Barrier: 75.5 ± 0.7 kcal/mol

Reactant: CCC(=O)C#CC#CCl
Product: C#CC#CCl.CC=C=O
Barrier: 83.0 ± 0.6 kcal/mol

Reactant: S=C1CNN1S
Product: [S-][N+]1=C(S)CN1
Barrier: 12.3 ± 0.4 kcal/mol

Reactant: S=C1CNN1S
Product: S=C1C[NH2+]N1[S-]
Barrier: 36.5 ± 0.4 kcal/mol

Reactant: S=C1CNN1S
Product: SN1N2CC12S
Barrier: 69.9 ± 0.4 kcal/mol

Reactant: CC(C)(NO)NCO
Product: C=O.CC(C)(N)NO
Barrier: 39.7 ± 0.6 kcal/mol

Reactant: CC(C)(NO)NCO
Product: C=NC(C)(C)NO.O
Barrier: 55.9 ± 0.6 kcal/mol

Reactant: CC(C)(NO)NCO
Product: CC(C)=NO.NCO
Barrier: 57.5 ± 0.6 kcal/mol

Reactant: CC(C)(NO)NCO
Product: CC(C)(NCO)[NH2+][O-]
Barrier: 59.6 ± 0.6 kcal/mol

Reactant: CC(C)(NO)NCO
Product: C=C(C)NO.NCO
Barrier: 75.3 ± 0.6 kcal/mol

Reactant: CP1C(=O)C1(P)C=N
Product: C/P=C(\P)C=N.[C-]#[O+]
Barrier: 16.1 ± 0.6 kcal/mol

Reactant: CP1C(=O)C1(P)C=N
Product: C=PC(=O)/C(P)=C\N
Barrier: 21.4 ± 0.6 kcal/mol

Reactant: CP1C(=O)C1(P)C=N
Product: CPC(=O)C(=P)C=N
Barrier: 22.9 ± 2.1 kcal/mol

Reactant: CP1C(=O)C1(P)C=N
Product: CP1=[NH+]C=C(P)C=1[O-]
Barrier: 23.2 ± 0.6 kcal/mol

Reactant: CP1C(=O)C1(P)C=N
Product: C/P=C(\O)C(=P)C=N
Barrier: 26.3 ± 2.1 kcal/mol

Reactant: CP1C(=O)C1(P)C=N
Product: C#N.CP1=C(O)C=1P
Barrier: 42.9 ± 0.6 kcal/mol

Reactant: C=C(Br)NCC(C=O)NCO
Product: Br.C=C=NCC(C=O)NCO
Barrier: 43.6 ± 0.8 kcal/mol

Reactant: C=C(Br)NCC(C=O)NCO
Product: C=C(C=O)NCO.CC(=N)Br
Barrier: 43.7 ± 0.8 kcal/mol

Reactant: C=C(Br)NCC(C=O)NCO
Product: OCN[C@H]1CN=C(Br)C[C@H]1O
Barrier: 45.1 ± 0.8 kcal/mol

Reactant: C=C(Br)NCC(C=O)NCO
Product: C=C(Br)NCC(N)C=O.C=O
Barrier: 49.7 ± 0.8 kcal/mol

Reactant: C=C(Br)NCC(C=O)NCO
Product: CC1=[N+](CO)C(C=O)CN1.[Br-]
Barrier: 57.7 ± 0.8 kcal/mol

Reactant: C=C(Br)NCC(C=O)NCO
Product: C=NC(C=O)CNC(=C)Br.O
Barrier: 59.4 ± 0.8 kcal/mol

Reactant: C=C(Br)NCC(C=O)NCO
Product: OCNC1CN=C(Br)COC1
Barrier: 64.8 ± 0.8 kcal/mol

Reactant: C=C(Br)NCC(C=O)NCO
Product: C=C(Br)NC[C@H]1[C@H](O)N1CO
Barrier: 65.7 ± 0.8 kcal/mol

Reactant: CSC(C)(C)C1=CCO1
Product: C=CC(=O)C(C)(C)SC
Barrier: 27.4 ± 0.6 kcal/mol

Reactant: CSC(C)(C)C1=CCO1
Product: C=S.CC(C)=C1CCO1
Barrier: 38.9 ± 0.7 kcal/mol

Reactant: CSC(C)(C)C1=CCO1
Product: C#CC(C)(C)SC.C=O
Barrier: 75.8 ± 0.7 kcal/mol

Reactant: CO[C@](C)([SiH2]C)[C@@]1(C)C[SiH2]1
Product: CO[SiH2]C/C(C)=C(\C)[SiH2]C
Barrier: 25.1 ± 0.7 kcal/mol

Reactant: CO[C@](C)([SiH2]C)[C@@]1(C)C[SiH2]1
Product: C/[SiH]=C(/C)C1(C)C[SiH2]1.CO
Barrier: 67.5 ± 0.8 kcal/mol

Reactant: NC1(Cl)C=NO1
Product: N/C(Cl)=C/N=O
Barrier: 22.8 ± 0.5 kcal/mol

Reactant: NC1(Cl)C=NO1
Product: Cl.N=C1C=NO1
Barrier: 24.2 ± 0.4 kcal/mol

Reactant: NC1(Cl)C=NO1
Product: C#N.NC(=O)Cl
Barrier: 37.5 ± 0.5 kcal/mol

Reactant: NC1(Cl)C=NO1
Product: N=C(Cl)/C=N\O
Barrier: 58.9 ± 0.4 kcal/mol

Reactant: C=C[C@H]1C[C@@H]1O.C=N/N=C(/N)Cl
Product: N/C(Cl)=N/NCC/C=C1/CC1O
Barrier: 38.2 ± 0.8 kcal/mol

Reactant: C=C[C@H]1C[C@@H]1O.C=N/N=C(/N)Cl
Product: CN(C/C=C1/CC1O)/N=C(/N)Cl
Barrier: 49.9 ± 0.8 kcal/mol